[1,3] hydrogen shift, calculated (electronic energies, gas phase; closed-shell steps only)

reaction energy in kcal/mol
NC(S)=C=CCO | [NH3+]C([S-])=C=CCO | 20.0 ± 0.5
CC/C=C(\S)N(CO)C(=O)Cl | CC/C=C(\[S-])[NH+](CO)C(=O)Cl | 33.3 ± 0.8
C=CSC(Cl)/C(C)=N/C | C=CS/C(Cl)=C(/C)NC | 1.2 ± 0.6
CC#COCN=O | CC#CO/C=N/O | -16.4 ± 0.5
CN/C=C/S | CNCC=S | 6.1 ± 0.3
C[C@@H](Cl)[C@H](CN)N=O | CC(Cl)/C(CN)=N/O | -17.4 ± 0.6
C/N=C/C=C(/N)CC=O | CNC=C=C(N)CC=O | 21.7 ± 0.6
CS(=O)(=O)C1CC(=O)OC1=O | C=S(=O)(O)C1CC(=O)OC1=O | 44.3 ± 0.8
CC1=NC=COC1 | C=C1COC=CN1 | 5.5 ± 0.5
C=C(N(C)C)N(CN)CCO | [CH-]=C(N(CN)CCO)[NH+](C)C | 66.6 ± 0.8
CC1=CC(N)N1 | C=C1[CH-]C(N)[NH2+]1 | 42.7 ± 0.5
CC1C(N)=CC1(C)C | CC1C(=N)CC1(C)C | -5.9 ± 0.6
O=C1CC(Cl)C(=O)O1 | O=C1CC(Cl)=C(O)O1 | 18.8 ± 0.6
CC([SiH3])(Cl)CC1=CCC1=S | CC([SiH3])(Cl)CC1=CC=C1S | 41.0 ± 0.7
NC(=O)C1CC(=O)OC1=O | NC(=O)C1C=C(O)OC1=O | 22.7 ± 0.7